Calculated reactions, lowest barriers found (gas phase, no zero-point energy; reactants and products apart; closed-shell steps only; machine-learned potential, ±0.03 eV)

reaction, barrier, reaction energy (eV)
C/C=C(\NC(C)CO)SC -> CC[C@]1(SC)N[C@@H](C)CO1 | 1.86 | -0.50
C/C=C(\NC(C)CO)SC -> CC[C@]1(SC)N[C@H](C)CO1 | 2.19 | -0.51
C/C=C(\NC(C)CO)SC -> C/C=C\O.CCC(=N)SC | 2.44 | 0.40
C/C=C(\NC(C)CO)SC -> C/C=C/O.CCC(=N)SC | 2.45 | 0.41
C/C=C(\NC(C)CO)SC -> CC/C(=N/C(C)CO)SC | 2.72 | -0.34
C=CSC(N)(S)CC -> C=CS.CCC(N)=S | 1.34 | 0.17
C=CSC(N)(S)CC -> C=CSC([NH3+])([S-])CC | 1.35 | 0.77
C=CSC(N)(S)CC -> CC=S.CCC(N)=S | 1.36 | 0.05
C=CSC(N)(S)CC -> CC=S.CCC(=N)S | 1.45 | 0.51
C=CSC(N)(S)CC -> C=CSC(=N)CC.S | 1.71 | 0.49
C=CSC(N)(S)CC -> CCC1(N)SCCS1 | 2.51 | -0.85
C=CSC(N)(S)CC -> C=CSC(N)=S.CC | 3.33 | 0.10
NC1(F)CNN1.S=C1C[C@H]2O[C@@H]12 -> F[C@@]1(NS[C@H]2C[C@H]3O[C@H]32)CNN1 | 2.23 | -0.40
NC1(F)CNN1.S=C1C[C@H]2O[C@@H]12 -> C[C@H]1O[C@H]1C(=S)N[C@]1(F)CNN1 | 2.48 | -2.01